Isomers by computed energy, kcal/mol (electronic energies, gas phase; best shapes found; from a machine-learned potential, ±0.6 kcal/mol)

isomer,energy
N=C[C@@]12C[C@@H]1O[C@H](N)[C@@H]2Cl,0.0
N[C@H]1O[C@H]2CC(=CN2)[C@H]1Cl,16.9
N[C@H]1O[C@H]2C[C@@]3(CN23)[C@H]1Cl,37.8

---

isomer,energy
C=C1C[C@H](N)[C@@H](CO)[C@@]1(C)Br,0.0
CC1(C)OC/C(=C\N)C1(C)Br,1.2
C=C(C)C(C)(Br)/C(=C/N)CO,13.9
C=C(C)[C@](C)(Br)[C@@H](C=N)CO,16.1

---

isomer,energy
FC1(Cl)CNC=N1,0.0
FC1(Cl)N=CCN1,4.0
N=C/C=N\C(F)Cl,24.3
F/C(Cl)=N/C1CN1,32.3

---

isomer,energy
C=C(C)/C(NC)=C1\CC1CC,0.0
C#CC(CCC)(NC)C(=C)C,6.9
C#CC1(CCC)N(C)C1(C)C,11.1

---

isomer,energy
C[C@H]1C[C@](C)([C@@H](C)O)C[C@@H]1Cl,0.0
C[C@H]1CC(C)(C)[C@H](C)O[C@@H]1Cl,1.9
C/C(=C\Cl)CC(C)(C)C(C)O,18.8

---

isomer,energy
CC(=S)/C=C\CCl,0.0
CC(S)=C=CCCl,15.1
CC1=C(CCCl)S1,24.8

---

isomer,energy
CC(C#CC#N)C=O,0.0
C=C(C#CC#N)CO,9.4
CC1(C#CC#N)CO1,20.4
C[C@]12O[C@H]1C2=C=C=N,82.0

---

isomer,energy
O[C@H]1CC[C@H](F)C1,0.0
CCC(F)CC=O,6.8
CCC(F)/C=C\O,13.3

---

isomer,energy
CC1(C=C=O)C=CC(F)=N1,0.0
C[C@]12N=C(F)C[C@H]1C2=C=O,16.9
C[C@]12NC(F)=C[C@H]1C2=C=O,26.9
CC1(C#CO)C=CC(F)=N1,32.2
CC1C=C(F)N=C1C#CO,32.2
Cc1ccc(F)n1C#CO,35.4
C[C@]12C=C[C@H](F)N1C2=C=O,38.2

---

isomer,energy
CCC(C)OC(=O)F,0.0
CCCCOC(=O)F,4.0
CCC(F)COC=O,14.5
CC[C@H]1CO[C@H](F)O1,16.7
C[C@@H]1CO[C@@H](F)OC1,17.8
C/C=C/COC(O)F,27.8